Reactions found by calculation (electronic energies, gas phase; reactants and products apart; closed-shell steps only; ±0.6 kcal/mol)

reactant: CN1C=[CH:1]C[SiH2:2]1
product: C[N+]1=C[CH2:1]C[SiH-:2]1
bonds: broken Si2–H3; formed C1–H3
reaction energy: 26 kcal/mol
barrier: 51 kcal/mol

reactant: C[N:1]1C=C[CH2:2][SiH2:3]1
product: C/[N:1]=C/C=[CH:2]\[SiH3:3]
bonds: broken N1–Si3, C2–H4; formed Si3–H4
reaction energy: 30 kcal/mol
barrier: 61 kcal/mol

reactant: C1=[CH:2]C[SiH2]N1[CH3:1]
product: [CH-]1[N+](=[CH2:1])[SiH2]C[CH2:2]1
bonds: broken C1–H3; formed C2–H3
reaction energy: 33 kcal/mol
barrier: 82 kcal/mol

reactant: C[N:1]1[SiH2]C[CH:3]=[CH:2]1
product: C[NH:1][SiH2]C[C:3]#[CH:2]
bonds: broken N1–C2, C3–H4; formed N1–H4
reaction energy: 25 kcal/mol
barrier: 110 kcal/mol

reactant: CN1[CH:2]=[CH:3][N:4]1[Cl:5].S[C@@H]1C[C@H]1[SiH3:1]
product: CN1[CH:2]2[CH2:3][N:4]12.S[C@@H]1C[C@H]1[SiH2:1][Cl:5]
bonds: broken Si1–H6, N4–Cl5; formed Si1–Cl5, H6–C3, C2–N4
reaction energy: -46 kcal/mol
barrier: 33 kcal/mol

reactant: C[C@@]12C[C@]1(Br)[Si@@:1](C)([OH:2])[CH2:3]2
product: CC1([CH3:3])CC1(Br)[Si:1](C)=[O:2]
bonds: broken Si1–C3, O2–H4; formed C3–H4
reaction energy: 18 kcal/mol
barrier: 61 kcal/mol

reactant: C[C@]12C[C@@:1]1(Br)[Si@:2](C)([OH:3])C2
product: C[C@]1(C[Si:2](C)=[O:3])C[C@@H:1]1Br
bonds: broken C1–Si2, O3–H4; formed C1–H4
reaction energy: 22 kcal/mol
barrier: 63 kcal/mol

reactant: C[Si@]1(O)C[C@@:2]2([CH3:1])[C@]1(Br)[CH2:3]2
product: C[Si@]1(O)C[C:2](=[CH2:1])[C@]1(Br)[CH3:3]
bonds: broken C1–H4, C2–C3; formed C3–H4
reaction energy: -3 kcal/mol
barrier: 74 kcal/mol

reactant: C[C@@]12C[C@:1]1(Br)[Si@@:2](C)(O)[CH2:3]2
product: C[C@@]1(/[CH:3]=[Si:2](/C)O)C[C@H:1]1Br
bonds: broken C1–Si2, C3–H4; formed C1–H4
reaction energy: 33 kcal/mol
barrier: 91 kcal/mol

reactant: N=C1CC1[CH:2]=[CH2:1].S=[C:3]=C1C(S)[NH:4]1
product: N=C1C[C@@H]1[C@H:2]([CH3:1])[C:3](=S)C1=[N:4][C@H]1S
bonds: broken N4–H5; formed C1–H5, C2–C3
reaction energy: -40 kcal/mol
barrier: 25 kcal/mol

reactant: N=C1CC1[CH:2]=[CH2:1].S=C=C1NC1[SH:3]
product: N=C1C[C@@H]1[C@H:2]([CH3:1])[S:3][C@@H]1NC1=C=S
bonds: broken S3–H4; formed C1–H4, C2–S3
reaction energy: -26 kcal/mol
barrier: 36 kcal/mol

reactant: N=C1CC1[CH:2]=[CH2:1].S=C=C1NC1[SH:3]
product: N=C1C[C@@H]1[CH2:2][CH2:1][S:3][C@@H]1NC1=C=S
bonds: broken S3–H4; formed C1–S3, C2–H4
reaction energy: -24 kcal/mol
barrier: 49 kcal/mol

reactant: O=CCC([CH:2]=[CH2:1])/[CH:3]=N\[CH3:4]
product: O=CC[C@H]1[C@H:2]([CH3:1])[C@@H:3]1N=[CH2:4]
bonds: broken C4–H5; formed C1–H5, C2–C3
reaction energy: 2 kcal/mol
barrier: 40 kcal/mol

reactant: C/N=C\C(C=[CH2:1])[CH2:2]C=[O:3]
product: C/N=C\C(C=[CH2:1])/[CH:2]=C\[OH:3]
bonds: broken C1–H4, C2–H5; formed C1–H5, O3–H4
reaction energy: 8 kcal/mol
barrier: 66 kcal/mol

reactant: C/N=C\[CH:2](C=[CH2:1])[CH2:3][CH:4]=O
product: C/N=C\[CH:2]=C\[CH3:1].O=[C:4]=[CH2:3]
bonds: broken C2–C3, C4–H5; formed C1–H5
reaction energy: 15 kcal/mol
barrier: 69 kcal/mol

reactant: C=CC(/C=N\C)[CH2:1]C=[O:2]
product: C=CC(/C=N\C)/[CH:1]=C/[OH:2]
bonds: broken C1–H3; formed O2–H3
reaction energy: 9 kcal/mol
barrier: 71 kcal/mol

reactant: C=C[CH:1](/C=N\C)[CH2:2][CH:3]=O
product: C=C[C:1](/C=N\C)=[CH2:2].O=[CH2:3]
bonds: broken C1–H4, C2–C3; formed C3–H4
reaction energy: 26 kcal/mol
barrier: 83 kcal/mol

reactant: C[CH:1]1[CH2:2][CH:3]=C=C[N:4]1N
product: C[CH:1]=[CH2:2].N/[N:4]=C/C#[CH:3]
bonds: broken C1–N4, C2–C3
reaction energy: 8 kcal/mol
barrier: 39 kcal/mol